Calculated reactions, lowest barriers found (electronic energies, gas phase; products apart; closed-shell steps only; ±0.014 eV)

C#COC(O)C(=C)C

| product | reaction energy (eV) | barrier (eV) |
|---|---|---|
| C=C(C)C=O.C=C=O | -1.08 | 0.70 |
| C/C(=C/O)CC=C=O | -1.51 | 0.82 |

* * *

CC/C(=C\N)ONC

| product | reaction energy (eV) | barrier (eV) |
|---|---|---|
| C.C=C(C=N)ONC | 0.56 | 3.10 |